Computed reactions, easiest found (gas phase, electronic energies; products apart; closed-shell steps only; ±0.03 eV)

{
 "reactant": "C/N=C\\CNOC",
 "reactions_ev": [
  {
   "product": "C/N=C\\C=N.CO",
   "barrier": 2.51,
   "reaction_energy": -0.91,
   "type": "loss of methanol"
  }
 ]
}

---

{
 "reactant": "CC1OC=C(F)C(=C=O)[SiH2]1",
 "reactions_ev": [
  {
   "product": "C=C[SiH2]C(=C=O)C(F)C=O",
   "barrier": 1.96,
   "reaction_energy": 0.12
  },
  {
   "product": "CC[SiH]1OC=C(F)C1=C=O",
   "barrier": 2.08,
   "reaction_energy": -1.69
  },
  {
   "product": "CC1OC=C(F)C(C=O)=[SiH]1",
   "barrier": 2.39,
   "reaction_energy": 1.03,
   "type": "[1,3] hydrogen shift"
  },
  {
   "product": "CC1OCC(F)=C(C#[O+])[SiH-]1",
   "barrier": 2.42,
   "reaction_energy": 1.9,
   "type": "hydrogen shift"
  },
  {
   "product": "C=C[SiH2]C(=C=O)/C(F)=C\\O",
   "barrier": 2.63,
   "reaction_energy": 0.33
  },
  {
   "product": "C[C@@H]1O[C@@H]2C(=O)C(=C2F)[SiH2]1",
   "barrier": 2.67,
   "reaction_energy": 1.93,
   "type": "ring closure (ring of 4)"
  }
 ]
}